Addition: 25 computed examples (gas phase, electronic energies; relative to separate molecules; closed-shell steps only)

(reaction energy, barrier; kcal/mol)
- C=COC=C.O=CCC#CO → C=COC(C)C(=C=O)CC=O: -56.6 ± 0.4, 9.8 ± 0.5
- C=C(C)N(C)P1NS1.CCC1=C2[CH-][NH+]21 → CCC1=[N+]2[CH-]C12C(C)(C)N(C)P1NS1: -47.2 ± 1.0, 11.4 ± 1.0
- OC(=S)CCS.OC(Br)C(=S)Br → O=C(CCS)S[C@@](S)(Br)[C@@H](O)Br: -16.2 ± 0.9, 11.4 ± 0.8
- F/C=C/C(=S)S.O=NC[SiH3] → O=[N+](C[SiH3])C(F)/C=C(/[S-])S: 1.1 ± 2.1, 12.0 ± 0.8
- BrC12CC1=N2.CC1C=NC1=S → C[C@@H]1C(=S)N[C@@H]1N1C2=C[C@@]21Br: -19.6 ± 0.8, 18.1 ± 0.8
- C=C(O)C(F)F.C=CCP(C)N → CC(CC(=O)C(F)F)CP(C)N: -31.9 ± 0.8, 25.6 ± 0.8
- O=CC1=C(S)C1.OCNOCF → O/C=C1/CC1(S)OCNOCF: -14.6 ± 0.8, 27.3 ± 0.8
- C/C(N)=N/O.OCC(Cl)=C=S → C[C@@](N)(N=O)C(=S)[C@H](Cl)CO: -4.7 ± 0.8, 34.6 ± 0.8
- CCSC(O)=S.ON1C(=S)C1S → CCS[C@@](O)(S)ON1C(=S)[C@H]1S: -0.9 ± 0.8, 34.6 ± 0.9
- CNC(=N)OC.NC(O)C(O)=S → C/N=C(\N[C@@](O)(S)[C@H](N)O)OC: -1.6 ± 0.8, 38.0 ± 0.9
- C/C(F)=C(/C)S.N#C[C-]1[S+]2OC12F → C=C(F)C(C)(S)C(=N)[C-]1[S+]2OC12F: -8.2 ± 0.9, 38.9 ± 0.9
- N#COC(=O)F.OC1(Cl)OCO1 → N#COC(O)(F)OC1(Cl)OCO1: -3.3 ± 0.8, 43.0 ± 0.8
- O=C1OCCS1.POCCCS → OC1(SCCCOP)OCCS1: 4.8 ± 0.8, 43.4 ± 0.8
- C1=NCCCS1.CSC(=O)CS → CS[C@@](O)(CS)[C@H]1N=CCCS1: -2.3 ± 0.8, 44.1 ± 0.8
- N#COC(=O)F.OC1(Cl)OCO1 → N=C(OC(=O)F)OC1(Cl)OCO1: -24.6 ± 0.8, 44.8 ± 0.8
- O=C(O)OCO.O=C(O)OCS → O=C(O)OCOC(O)(O)OCS: 9.7 ± 0.8, 44.9 ± 0.8
- C/N=C(/O)F.Cl/C=C\C1CN1 → C=N[C@@](O)(F)[C@H](CCl)[C@H]1CN1: -17.7 ± 0.8, 45.2 ± 0.8
- CC1C[Si]1(C)C.O=C(F)/N=C/F → C[Si]1(C)C[C@@H]1C[C@@H](F)/N=C(\O)F: -14.8 ± 0.8, 45.9 ± 0.9
- CSN(C)C=O.OC1OCNP1 → CSN(C)COP1NCOC1O: -12.2 ± 0.8, 49.0 ± 0.9
- CCC(O)N=O.Fc1ncon1 → CC[C@@H](N=O)O[C@@]1(F)N=CON1: -0.6 ± 0.8, 50.5 ± 0.8
- CC(=O)COP.O=C1SSC1=O → CC(=O)COPOC1SSC1=O: -24.1 ± 0.8, 50.7 ± 0.9
- OC/C=C\[SiH3].OC=C1CNC1 → OC/C=C\[SiH2]C1(CO)CNC1: -31.3 ± 0.8, 51.6 ± 0.8
- C1=CC2(CN2)O1.CNNS → CNNS[C@@H]1CO[C@]12CN2: -32.4 ± 0.7, 58.8 ± 0.7
- CN(C)CCS.NC/C=C/[SiH3] → CN(C)C[C@@H](S)[C@@H](CN)C[SiH3]: -22.9 ± 0.8, 79.5 ± 0.8
- O=C1OCCS1.POCCCS → O[C@@]1([C@H](CCS)OP)OCCS1: 0.4 ± 0.8, 86.1 ± 0.8